Partners for O=C=NCC1CO1: lowest computed barriers found (gas phase, no zero-point energy; relative to separate molecules; machine-learned potential, ±3 kJ/mol)

| partner | products | barrier (kJ/mol) | reaction energy (kJ/mol) |
|---|---|---|---|
| hydrogen bromide | O=C(Br)NCC1CO1 | 79 | -69 |
| 1,3-butadiene | C=CCCC(=O)/N=C/C1CO1 | 164 | -44 |
| methanethiol | CS/C(O)=N\CC1CO1 | 175 | -18 |
| phosphine | O=C(P)NCC1CO1 | 227 | -67 |